Calculated reaction energies (electronic energies, gas phase; reactants and products apart; machine-learned potential, ±3 kJ/mol)

Start: C/C(=C/N)C(C)P
1. C/C=C(\C)C=N.P; reaction energy 76 kJ/mol
2. C/C=C(/C)C=N.P; reaction energy 81 kJ/mol
3. C[C@@H]1P[C@]1(C)CN; reaction energy 3 kJ/mol
4. C.C/C(C=N)=C/P; reaction energy 71 kJ/mol
5. CC1=CNPC1C.[H][H]; reaction energy 44 kJ/mol
6. C=C(C=N)C(C)P.[H][H]; reaction energy 131 kJ/mol

---

Start: F[C@@H]1CC[C@@H]1C=S
1. F/C=C/C/C=C\S; reaction energy 0 kJ/mol
2. FC1CC/C1=C/S; reaction energy 5 kJ/mol
3. F.S=CC1C=CC1; reaction energy 77 kJ/mol

---

Start: C=CC(Br)(CN)C(=C)OC
1. COC1(Br)CCC=C1CN; reaction energy -92 kJ/mol
2. Br.C=C/C(=C\N)C(=C)OC; reaction energy 43 kJ/mol
3. C=C(OC)/C(Br)=C\C.C=N; reaction energy 92 kJ/mol
4. C=C(OC)[C@@]1(Br)CN[C@H]1C; reaction energy 23 kJ/mol
5. C#C.CO/C(C)=C(\Br)CN; reaction energy 176 kJ/mol
6. C#COC.C/C=C(\Br)CN; reaction energy 193 kJ/mol
7. C=C(OC)C1(Br)CCNC1; reaction energy -54 kJ/mol
8. C=CC(Br)C(=C)OC.C=N; reaction energy 95 kJ/mol
9. C=C[C@@]1(Br)CNC[C@@H]1OC; reaction energy -20 kJ/mol

---

Start: BOC(=S)CF.FCC(F)=C=S
1. FCC(=S)OBC(F)(C=S)CF; reaction energy -166 kJ/mol
2. FCC(=S)OBC(=S)C(F)CF; reaction energy -182 kJ/mol